Calculated barriers (gas phase, no zero-point energy)

# C[C@@]1([SiH3])O[C@@]1(S)Cl

| product | barrier (kcal/mol) |
|---|---|
| CC1([SiH3])OC1=S.Cl | 34 ± 1 |
| CC([SiH3])(S)C(=O)Cl | 35 ± 1 |
| CC([SiH3])(Cl)C(=O)S | 35 ± 1 |
| CC(O)([SiH3])C(=S)Cl | 36 ± 1 |
| C=C([SiH3])C(O)(S)Cl | 52 ± 1 |
| CC([SiH3])OC(=S)Cl | 64 ± 1 |

---

# C=C(O)C(=O)C(=N)CC

| product | barrier (kcal/mol) |
|---|---|
| CCC(=N)C1(O)CC1=O | 40 ± 1 |
| C=C1OC(N)(CC)C1=O | 57 ± 1 |
| CCC(=N)C(=O)C(C)=O | 68 ± 1 |
| CCC1=NC(C)(O)C1=O | 70 ± 2 |

---

# CN(O)C(F)=C=O

| product | barrier (kcal/mol) |
|---|---|
| C[N+](O)=C=C([O-])F | 22 ± 1 |
| C/N=C(/F)C(=O)O | 29 ± 1 |
| C=[N+](O)/C(F)=C/[O-] | 34 ± 1 |
| CN1OC(=O)C1F | 55 ± 1 |
| CC(=O)/C(F)=N/O | 60 ± 1 |